Calculated reactions (gas phase, electronic energies; products apart; from a machine-learned potential)

N[C:1]1=[CH:2]C(C[SH:3])CCC1>>N[C@@:1]12CCC[C@@H](C[S:3]1)[CH2:2]2
broken S3-H4; formed C1-S3, C2-H4
barrier 167 ± 3 kJ/mol   ΔE -62 ± 3 kJ/mol

N[C:1]1=C[CH:2]([CH2:3][SH:4])CCC1>>N[CH:1]1C=[CH:2]CCC1.[CH2:3]=[S:4]
broken C2-C3, S4-H5; formed C1-H5
barrier 209 ± 3 kJ/mol   ΔE 143 ± 3 kJ/mol

SCC1CCCC([NH2:1])=[CH:2]1>>SCC1CCCC(=[NH:1])[CH2:2]1
broken N1-H3; formed C2-H3
barrier 280 ± 3 kJ/mol   ΔE -8 ± 3 kJ/mol

NC1=C[CH:1]([CH2:2][SH:3])CCC1>>NC1=C[C:1](=[CH2:2])CCC1.[SH2:3]
broken C1-H4, C2-S3; formed S3-H4
barrier 297 ± 3 kJ/mol   ΔE 60 ± 3 kJ/mol

NC1=C[CH:1]([CH2:2][SH:3])CCC1>>NC1=C[CH2:1]CCC1.[CH2:2]=[S:3]
broken C1-C2, S3-H4; formed C1-H4
barrier 318 ± 3 kJ/mol   ΔE 120 ± 3 kJ/mol

N[C:1]1=C[CH:2](CS)[CH2:3][CH2:4]C1>>N[CH:1](/C=[CH:2]/CS)C[CH:4]=[CH2:3]
broken C2-C3, C4-H5; formed C1-H5
barrier 384 ± 3 kJ/mol   ΔE 123 ± 3 kJ/mol

---

F[C:2]#CN=C=CC=[CH2:1]>>F[C:2]1=[C-][N+]#CC=C[CH2:1]1
formed C1-C2
barrier 132 ± 2 kJ/mol   ΔE 45 ± 3 kJ/mol

C=C[CH:1]=C=NC#[C:2]F>>C=C[CH:1]1C#[N+][C-]=[C:2]1F
formed C1-C2
barrier 252 ± 9 kJ/mol   ΔE 118 ± 2 kJ/mol

C=C[CH:1]=C=NC#[C:2]F>>C=C[C:1]#CN=C=[CH:2]F
broken C1-H3; formed C2-H3
barrier 271 ± 2 kJ/mol   ΔE -36 ± 2 kJ/mol